Calculated reactions (gas phase, no zero-point energy; machine-learned potential)

C=N[C:1]#C[C:2]1(C=S)CO[CH2:3][S:4]1>>C=N[CH:1]=C=[C:2](C=S)CO[CH:3]=[S:4]
broken C2–S4, C3–H5; formed C1–H5
reaction energy -6.6 ± 0.8 kcal/mol; barrier 46.2 ± 0.8 kcal/mol

C=N[C:1]#C[C:2]1([CH:3]=S)COCS1>>C=N[C:1](=C=[C:2]1COCS1)[CH:3]=S
broken C2–C3; formed C1–C3
reaction energy -9.3 ± 0.8 kcal/mol; barrier 48.2 ± 2.2 kcal/mol

S=C[C:2]1(C#CN=[CH2:1])COC[S:3]1>>S=C[C:2]1=C=C=N[CH2:1][S:3]COC1
broken C2–S3; formed C1–S3
reaction energy -0.7 ± 0.8 kcal/mol; barrier 48.4 ± 0.8 kcal/mol

C=NC#CC1([CH:1]=[S:2])SCO[CH2:3]1>>C=NC#C[C@]12SCO[C@@H:3]1[S:2][CH2:1]2
broken C3–H4; formed C1–H4, S2–C3
reaction energy 19.3 ± 0.8 kcal/mol; barrier 57.0 ± 0.8 kcal/mol

S=CC1([C:2]#CN=[CH2:1])SCO[CH2:3]1>>S=C[C@@]12SCO[C@@H:3]1[C:2]2=C=N[CH3:1]
broken C3–H4; formed C1–H4, C2–C3
reaction energy 6.4 ± 0.8 kcal/mol; barrier 71.8 ± 0.8 kcal/mol